Easiest reactions found, calculated (electronic energies, gas phase; products apart, ions in contact)

product, barrier, reaction energy (kcal/mol)

# CC(=O)O/C(C)=[O+]\CC(=O)O
C=C(OCC(O)=[OH+])OC(C)=O	34.8 ± 0.5	30.4 ± 0.4  ([1,6] hydrogen shift)
CC(=O)O.Cc1occ(O)[o+]1	60.2 ± 0.5	11.4 ± 0.5  (loss of acetic acid)

# CNC1=CC(N)=C=NC1
CNC1C=N[C]C(N)=C1	41.0 ± 0.7	13.1 ± 0.6  ([1,6] hydrogen shift)
C[N-]C1=CC([NH3+])=C=NC1	75.4 ± 0.7	33.4 ± 0.6  ([1,5] hydrogen shift)

# NC(=S)C1=CC1
N=C(S)C1=CC1	39.4 ± 0.4	10.6 ± 0.4  ([1,3] hydrogen shift)
C/C=C1/SC1=N	53.1 ± 0.4	-10.2 ± 0.4
NC(S)=C1C=C1	59.7 ± 0.4	25.3 ± 0.4  ([1,5] hydrogen shift)

# CC1=C(S)CC1
C=C(C)C(=C)S	35.5 ± 0.4	-5.5 ± 0.4  (ring opening)
CC1CCC1=S	47.8 ± 0.4	-4.0 ± 0.4
CC1(C=S)CC1	50.3 ± 2.0	-1.0 ± 0.4
C=C1CCC1=S.[H][H]	56.2 ± 0.5	31.8 ± 0.4  (loss of hydrogen)